Computed reactions, easiest found (gas phase, electronic energies; products apart; closed-shell steps only)

N=C/C=C/[SiH3]
- [SiH3]C1C=CN1: barrier 214 ± 2 kJ/mol   reaction energy +92 ± 2 kJ/mol
- NC=C=C[SiH3]: barrier 292 ± 1 kJ/mol   reaction energy +65 ± 1 kJ/mol
- N/C=C/C=[SiH2]: barrier 353 ± 1 kJ/mol   reaction energy +73 ± 2 kJ/mol
- N=CC1=C[SiH2]1.[H][H]: barrier 410 ± 2 kJ/mol   reaction energy +205 ± 2 kJ/mol
- C#C[SiH3].C#N.[H][H]: barrier 500 ± 2 kJ/mol   reaction energy +222 ± 1 kJ/mol

C=C/C=N\CC(=O)O
- C/C=C\N=C\C(=O)O: barrier 150 ± 2 kJ/mol   reaction energy -15 ± 2 kJ/mol
- C=CCN=C.O=C=O: barrier 234 ± 2 kJ/mol   reaction energy -8 ± 2 kJ/mol
- O=C1CN=CCCO1: barrier 243 ± 2 kJ/mol   reaction energy -8 ± 2 kJ/mol
- C=C/C=N\C=C(O)O: barrier 286 ± 2 kJ/mol   reaction energy +61 ± 2 kJ/mol
- C=C[C@H]1N=C[C@@H](O)O1: barrier 327 ± 2 kJ/mol   reaction energy +50 ± 2 kJ/mol

C#C/N=C\C=C/N
- NC1C=C=NC=C1: barrier 142 ± 2 kJ/mol   reaction energy +44 ± 2 kJ/mol

CN(C)/N=C\C=C/Oc1ccccc1
- C=NC.N=C/C=C\Oc1ccccc1: barrier 310 ± 4 kJ/mol   reaction energy -1 ± 4 kJ/mol